Loss of nitrogen, calculated reaction energy and barrier (gas phase, no zero-point energy; products apart; from a machine-learned potential, ±0.7 kcal/mol)

(reaction energy, barrier; kcal/mol)
- C=C=C(N=N)C(=O)OCC → CC#CC(=O)OCC.N#N: -56, 12
- C=C=C(N=N)C(=O)OCC → C=C=C=C(O)OCC.N#N: -25, 23
- C=C=CC(C=C)(CC)N=N → C=C/C=C(/C=C)CC.N#N: -74, 11
- C=C=CC(C=C)(CC)N=N → C=C/C=C(\C=C)CC.N#N: -73, 11
- C=C=CC(C=C)(CC)N=N → C=C=C/C(=C\C)CC.N#N: -60, 11